Loss of ketene, calculated reaction energy (gas phase, no zero-point energy; products apart; closed-shell steps only)

reaction energy in kJ/mol
- BCC(C(=C)O)C1=C(C)CO1 → BCCC1=C(C)CO1.C=C=O: 74 ± 3
- C=C(O)O/C=C/C(=S)ON → C=C=O.NOC(=S)CC=O: 28 ± 3
- CC(=O)OC1CNC1=O → C=C=O.O=C1NCC1O: 162 ± 3
- C=C1O[C@H]2CC[C@@H]1CO2 → C=C=O.C=CCCC=O: 131 ± 2
- C=C(O)O/C=C/C(=S)ON → C=C=O.NOC(=S)/C=C/O: 36 ± 3
- CC(=O)O[C@H]1C(=O)N[C@@H]1C(F)F → C=C=O.O=C1N[C@H](C(F)F)[C@H]1O: 167 ± 4